Easiest reactions found, calculated (electronic energies, gas phase; reactants and products apart; machine-learned potential)

From C=C1NC1=C.O=CC12[CH-][S+]1O2

| product | reaction energy (kcal/mol) | barrier (kcal/mol) | kind |
|---|---|---|---|
| C=C1N=C1CC(O)C12[CH-][S+]1O2 | -22.2 ± 0.8 | 16.2 ± 0.8 | addition |
| C=C1C(=C)N1C1SO/C1=C/O | -9.5 ± 0.8 | 25.6 ± 0.8 |  |
| C=C1N[C-]1C[C@@H]1[S+]2O[C@@]12C=O | +21.9 ± 2.2 | 27.0 ± 2.1 | addition |
| C=C1N[C-]1CC1[S+]2OC12C=O | +22.6 ± 2.1 | 30.0 ± 2.2 | addition |
| [CH-]1[S+]2O[C@@]12[C@@H]1CC2=C(CO1)N2 | +7.3 ± 0.8 | 40.6 ± 0.8 | [4+2] cycloaddition |

From C[C@@H]1CO[C@H](C)[C@H]1OCl

| product | reaction energy (kcal/mol) | barrier (kcal/mol) | kind |
|---|---|---|---|
| C[C@H]1OC[C@@H](C)[C@H](Cl)O1 | -45.1 ± 0.6 | 49.3 ± 2.1 |  |
| C[C@@H]1CO[C@H](C)[C@@H](Cl)O1 | -37.7 ± 0.6 | 60.5 ± 2.1 |  |
| C=C[C@@H](OCl)[C@H](C)CO | +13.7 ± 0.6 | 70.1 ± 0.6 |  |
| C[C@@H]1CO[C@H](C)C1=O.Cl | -37.1 ± 0.6 | 75.7 ± 2.1 | loss of hydrogen chloride |
| C=C(C)[C@H](OCl)[C@@H](C)O | +7.8 ± 0.6 | 86.1 ± 0.6 |  |

From C=C1SCCC1(N)Cl

| product | reaction energy (kcal/mol) | barrier (kcal/mol) | kind |
|---|---|---|---|
| C=C1SCCC1=N.Cl | +14.5 ± 0.6 | 21.1 ± 0.6 | loss of hydrogen chloride |
| CC1(Cl)SCCC1=N | -1.6 ± 0.6 | 56.9 ± 0.7 |  |
| C=C1SCC=C1N.Cl | +13.1 ± 0.6 | 73.0 ± 0.6 | loss of hydrogen chloride |
| C=C1SCC=C1Cl.N | +15.9 ± 0.6 | 75.5 ± 0.6 | loss of ammonia |
| C=CC(N)(Cl)C(=C)S | +22.3 ± 0.6 | 77.2 ± 2.1 |  |
| C=CC(N)(Cl)C(C)=S | +20.4 ± 0.6 | 84.0 ± 0.6 |  |

From CNOC#CO.N/C=N/C[SiH3]

| product | reaction energy (kcal/mol) | barrier (kcal/mol) | kind |
|---|---|---|---|
| CNOC(=C=O)C(N)NC[SiH3] | -45.5 ± 0.8 | 1.6 ± 0.8 | addition |

From CN1CON(C#CO)C1=O

| product | reaction energy (kcal/mol) | barrier (kcal/mol) | kind |
|---|---|---|---|
| CN1COC(O)=C=NC1=O | -38.1 ± 0.8 | 39.2 ± 2.2 | [1,3] shift of a group |
| CN(C=O)C(=O)N=C=CO | -61.1 ± 0.7 | 39.7 ± 2.1 |  |
| CN1CO[N+](=C=C[O-])C1=O | -8.5 ± 0.8 | 55.5 ± 0.7 | [1,2] hydrogen shift |

From C=C=C=CC.CN1CC1(C)P

| product | reaction energy (kcal/mol) | barrier (kcal/mol) | kind |
|---|---|---|---|
| CC#C[C@@H](C)P[C@]1(C)CN1C | -35.1 ± 0.8 | 32.0 ± 2.1 | addition |